Computed barriers and reaction energies (gas phase, no zero-point energy; products apart; closed-shell steps only; machine-learned potential)

C[NH:3][C:2](=O)[CH:1](N)c1ccc(F)cc1>>C[N:3]=[C:2]=O.N[CH2:1]c1ccc(F)cc1
broken C1–C2, N3–H4; formed C1–H4
barrier 98.8 ± 0.9 kcal/mol, ΔE 21.6 ± 0.9 kcal/mol

CNC(=O)[CH:2]([NH2:1])[c:3]1ccc(F)cc1>>CNC(=O)[CH:2]=[NH:1].Fc1cc[cH:3]cc1
broken N1–H4, C2–C3; formed C3–H4
barrier 102.5 ± 0.9 kcal/mol, ΔE 20.5 ± 0.9 kcal/mol

OC[P:2]([CH3:1])[F:3]>>OC[P:2]=[CH2:1].[FH:3]
broken C1–H4, P2–F3; formed F3–H4
barrier 64.9 ± 0.4 kcal/mol, ΔE 43.1 ± 0.3 kcal/mol

C[P:1]([F:2])[CH2:3]O>>C/[P:1]=[CH:3]\O.[FH:2]
broken P1–F2, C3–H4; formed F2–H4
barrier 68.6 ± 0.3 kcal/mol, ΔE 33.9 ± 0.3 kcal/mol

C[P:1](F)[CH2:2][OH:3]>>C[P:1](F)(=[CH2:2])[OH:3]
broken C2–O3; formed P1–O3
barrier 69.0 ± 0.4 kcal/mol, ΔE -11.4 ± 0.4 kcal/mol

C[P:1]([F:2])[CH2:3]O>>C/[P:1]=[CH:3]/O.[FH:2]
broken P1–F2, C3–H4; formed F2–H4
barrier 69.4 ± 0.4 kcal/mol, ΔE 34.8 ± 0.4 kcal/mol

O[CH2:3][P:2](F)[CH3:1]>>F[P:2]=[CH2:1].O[CH3:3]
broken C1–H4, P2–C3; formed C3–H4
barrier 72.8 ± 2.0 kcal/mol, ΔE 27.7 ± 0.3 kcal/mol

CP(F)[CH2:1][OH:2]>>CP(F)[CH:1]=[O:2].[H:3][H:4]
broken C1–H3, O2–H4; formed H3–H4
barrier 95.9 ± 0.4 kcal/mol, ΔE 28.9 ± 0.3 kcal/mol

CCSC([SH:1])[N:2]=N>>CCSC([S-:1])[NH+:2]=N
broken S1–H3; formed N2–H3
barrier 29.5 ± 0.5 kcal/mol, ΔE 17.7 ± 0.5 kcal/mol

C[CH2:1][S:2][CH:3](S)N=[NH:4]>>C[CH:1]=[S:2].S/[CH:3]=N/[NH2:4]
broken C1–H5, S2–C3; formed N4–H5
barrier 35.5 ± 0.5 kcal/mol, ΔE 15.9 ± 0.5 kcal/mol

CC[S:1][CH:2](N=N)[SH:3]>>CC[SH:1].N=N[CH:2]=[S:3]
broken S1–C2, S3–H4; formed S1–H4
barrier 38.1 ± 0.5 kcal/mol, ΔE 22.9 ± 0.5 kcal/mol

CC[S:1]C(N=N)[SH:2]>>CC[SH+:1]C(N=N)[S-:2]
broken S2–H3; formed S1–H3
barrier 38.8 ± 0.5 kcal/mol, ΔE 32.3 ± 0.5 kcal/mol

CCS[CH:1](N=[NH:3])[SH:2]>>CCS/[CH:1]=N/[NH:3][SH:2]
broken C1–S2; formed S2–N3
barrier 49.3 ± 0.5 kcal/mol, ΔE 4.4 ± 0.5 kcal/mol

CCS[CH:1](S)N=[NH:2]>>CCS/[C:1](S)=N/[NH2:2]
broken C1–H3; formed N2–H3
barrier 64.1 ± 0.5 kcal/mol, ΔE -12.2 ± 0.5 kcal/mol

CC(=C/[CH3:1])/C(F)=[N:2]/C>>C/C(C=[CH2:1])=C(\F)[NH:2]C
broken C1–H3; formed N2–H3
barrier 35.8 ± 0.6 kcal/mol, ΔE 8.9 ± 0.6 kcal/mol

CC(/C(F)=[N:2]/C)=[CH:1]/C>>CC1=C(F)[N:2](C)[CH:1]1C
formed C1–N2
barrier 52.5 ± 0.6 kcal/mol, ΔE 21.3 ± 0.6 kcal/mol

C/N=[C:2](/C(C)=C\[CH3:1])[F:3]>>CN=[C:2]=C(C)C=[CH2:1].[FH:3]
broken C1–H4, C2–F3; formed F3–H4
barrier 52.7 ± 0.6 kcal/mol, ΔE 27.0 ± 0.6 kcal/mol